Computed reactions and their energies (gas phase, electronic energies; reactants and products apart; closed-shell steps only; from a machine-learned potential, ±0.6 kcal/mol)

Start: CC(ON)P(C)C
1. CP(C)CC=O.N; ΔE -33 kcal/mol  (loss of ammonia)

* * *

Start: CC(F)(F)CN
1. C=C(F)CN.F; ΔE 25 kcal/mol  (loss of hydrogen fluoride)
2. C/C(F)=C\N.F; ΔE 23 kcal/mol  (loss of hydrogen fluoride)
3. C/C(F)=C/N.F; ΔE 20 kcal/mol  (loss of hydrogen fluoride)
4. CC1(F)CN1.F; ΔE 33 kcal/mol  (loss of hydrogen fluoride)
5. C=N.CC(F)F; ΔE 27 kcal/mol
6. CCC(N)(F)F; ΔE -6 kcal/mol

* * *

Start: O[C@@]12CC[C@@H](C=C1F)C2
1. C=C.OC1=C(F)C=CC1; ΔE 30 kcal/mol  (retro-[4+2] cycloaddition)
2. OC1=C(F)[C@H]2C[C@H]2CC1; ΔE 5 kcal/mol  ([1,3] shift of a group)
3. C=CC1CC(O)=C(F)C1; ΔE 6 kcal/mol
4. CCC1C=C(F)C(=O)C1; ΔE -10 kcal/mol
5. O=C1CCC(/C=C/F)C1; ΔE -6 kcal/mol
6. C=C[C@@]1(O)CC=C[C@@H]1F; ΔE 6 kcal/mol
7. CC1C=C(F)C(=O)CC1; ΔE -13 kcal/mol

* * *

Start: CCN1CCC(C=O)C1
1. C=O.CCN1C=CCC1; ΔE 29 kcal/mol  (loss of formaldehyde)
2. CC[NH+]1CC/C(=C\[O-])C1; ΔE 39 kcal/mol  (hydrogen shift)
3. C/C=N\CCC(C)C=O; ΔE 6 kcal/mol

* * *

Start: BS/C(=N\CO)SC
1. [BH3-]/[S+]=C(\N=C\O)SC; ΔE 13 kcal/mol  ([1,5] hydrogen shift)
2. CSC1=NC(O)BS1.[H][H]; ΔE 8 kcal/mol  (loss of hydrogen)
3. BSC(=N)SC.C=O; ΔE 20 kcal/mol  (loss of formaldehyde)
4. B=S.CS/C=N/CO; ΔE 3 kcal/mol
5. BSC(=S)N(C)CO; ΔE -5 kcal/mol  ([1,3] shift of a group)

* * *

Start: C=C/C=C/NO.OC#CS
1. C=CC/C=[NH+]\[O-].OC#CS; ΔE 2 kcal/mol
2. CC(/C=C/NO)C(O)=C=S; ΔE -39 kcal/mol  (addition)
3. ONC1C=CCC(O)=C1S; ΔE -76 kcal/mol  ([4+2] cycloaddition)
4. O=C=C(S)CC/C=C/NO; ΔE -52 kcal/mol  (addition)
5. C/C=C\C(NO)SC#CO; ΔE -20 kcal/mol  (addition)

* * *

Start: CC(=S)P1CC1.NC(=S)CCl
1. CC(S)(SC(=N)CCl)P1CC1; ΔE -5 kcal/mol  (addition)
2. CC(S)(NC(=S)CCl)P1CC1; ΔE -13 kcal/mol  (addition)
3. C.S=C(CCl)NC(=S)P1CC1; ΔE 1 kcal/mol

* * *

Start: CC(=S)CCl.O=CCC1C=C1
1. C/C(=C\Cl)SC(O)CC1C=C1; ΔE -13 kcal/mol  (addition)
2. C=C(CCl)SOCCC1C=C1; ΔE 6 kcal/mol  (addition)